[1,2] hydrogen shift, calculated (gas phase, electronic energies; closed-shell steps only; machine-learned potential)

(barrier, reaction energy; kcal/mol)
CC(=O)NCC(=O)C[O-] → CC(=O)NC/C([O-])=C\O: 39.8 ± 0.7, -3.1 ± 0.6
C#CC([O-])C(C)=O → C#C/C(O)=C(/C)[O-]: 40.1 ± 0.3, -4.7 ± 0.3
O=C(C[O-])COc1ccccc1 → [O-]/C(=C/O)COc1ccccc1: 42.1 ± 0.5, 0.1 ± 0.5
O=C(C[O-])CB(O)O → [O-]/C(=C\O)CB(O)O: 42.4 ± 0.6, -14.9 ± 0.6
O=C(C[O-])CCF → [O-]/C(=C/O)CCF: 43.0 ± 0.6, 2.1 ± 0.5
COCC([O-])C(C)=O → COC/C(O)=C(/C)[O-]: 44.4 ± 0.4, -0.1 ± 0.3
CCCC(=O)C([O-])C(C)C → CCC/C([O-])=C(\O)C(C)C: 46.6 ± 0.4, 5.5 ± 0.4
COCC(=O)C([O-])S(C)(=O)=O → COCC(=O)C(O)=S(C)(=O)[O-]: 53.0 ± 0.8, -0.4 ± 0.8
Cc1cccc(O)c1N → CC1=CC=CC([O-])C1=[NH2+]: 70.8 ± 0.7, 56.5 ± 0.7